Calculated reaction energies (gas phase, electronic energies; reactants and products apart; closed-shell steps only; from a machine-learned potential)

Reactant: C=C=C(Cl)OC(=C)CO
Product: O=C(CO)CCC#CCl
Reaction energy: -86 ± 3 kJ/mol

Reactant: C=C=C(Cl)OC(=C)CO
Product: C#CCO.C=CC(=O)Cl
Reaction energy: -18 ± 3 kJ/mol

---

Reactant: CC/N=C(/N)F
Product: CCN=C=N.F
Reaction energy: 72 ± 2 kJ/mol

Reactant: CC/N=C(/N)F
Product: CCNC(=N)F
Reaction energy: -10 ± 2 kJ/mol

---

Reactant: C=N/C(C)=C/P.O=C1CC2ON12
Product: C/C1=N/CC[C@H]2ON2C(=O)[C@H]1P
Reaction energy: -186 ± 4 kJ/mol

---

Reactant: CNOC(N)=S
Product: C=N.NC(=O)S
Reaction energy: -89 ± 2 kJ/mol

Reactant: CNOC(N)=S
Product: CNOC(=N)S
Reaction energy: 53 ± 2 kJ/mol

Reactant: CNOC(N)=S
Product: CNSC(N)=O
Reaction energy: -148 ± 2 kJ/mol

Reactant: CNOC(N)=S
Product: CNO.N=C=S
Reaction energy: 82 ± 2 kJ/mol

---

Reactant: C=C(N=N)ON.CN1S[C@H]2C[C@H]21
Product: CN1S[C@@]2(C/C(=N\N)ON)C[C@@H]12
Reaction energy: -158 ± 4 kJ/mol

---

Reactant: CC(C)C(N)O.CN(S)OC=S
Product: CC(C)[C@H](N)O[C@H](S)ON(C)S
Reaction energy: -36 ± 4 kJ/mol

Reactant: CC(C)C(N)O.CN(S)OC=S
Product: CC(C)C(N)OSCON(C)S
Reaction energy: 18 ± 4 kJ/mol